Computed reactions, easiest found (gas phase, no zero-point energy; relative to separate molecules; products apart, ions in contact)

{"reactant": "COC(=O)OCCN.NN", "reactions_kj_mol": [{"product": "CO.NCCOC(=O)NN", "barrier": 166, "reaction_energy": -16, "error": 3}, {"product": "COC(O)(NN)OCCN", "barrier": 175, "reaction_energy": 9, "error": 3, "type": "addition"}, {"product": "COC(N)=O.NCCON", "barrier": 421, "reaction_energy": 40, "error": 9}]}

---

{"reactant": "C=CCOC(=O)OC.Nc1ccccc1", "reactions_kj_mol": [{"product": "C=CCO.COC(=O)Nc1ccccc1", "barrier": 182, "reaction_energy": -6, "error": 4}]}

---

{"reactant": "CC(C)[C@H](S)[C@@H](C)Br", "reactions_kj_mol": [{"product": "CC(C)[C@@H](Br)[C@H](C)S", "barrier": 173, "reaction_energy": -4, "error": 2}, {"product": "Br.C=CC(S)C(C)C", "barrier": 207, "reaction_energy": 91, "error": 3, "type": "loss of hydrogen bromide"}, {"product": "Br.C/C=C(\\S)C(C)C", "barrier": 211, "reaction_energy": 77, "error": 3, "type": "loss of hydrogen bromide"}, {"product": "Br.CC(C)C(C)C=S", "barrier": 270, "reaction_energy": 84, "error": 3, "type": "loss of hydrogen bromide"}, {"product": "CC(C)=CC(C)Br.S", "barrier": 280, "reaction_energy": 72, "error": 2, "type": "loss of hydrogen sulfide"}, {"product": "CC(Br)C=S.CCC", "barrier": 313, "reaction_energy": 97, "error": 2}, {"product": "C[C@@H]([C@@H](C)Br)[C@H](C)S", "barrier": 381, "reaction_energy": -3, "error": 2}]}

---

{"reactant": "COC(=O)OCc1ccco1.[SiH4]", "reactions_kj_mol": [{"product": "COC(=O)OCC1([SiH3])C=CCO1", "barrier": 155, "reaction_energy": -26, "error": 4, "type": "addition"}, {"product": "COC(=O)OC[C@H]1C=C[C@H]([SiH3])O1", "barrier": 165, "reaction_energy": -23, "error": 4, "type": "addition"}, {"product": "COC(O[SiH3])OCc1ccco1", "barrier": 178, "reaction_energy": -80, "error": 4, "type": "addition"}, {"product": "COC(=O)OCC1([SiH3])CC=CO1", "barrier": 262, "reaction_energy": -34, "error": 4, "type": "addition"}, {"product": "COC(O)([SiH3])OCc1ccco1", "barrier": 300, "reaction_energy": 47, "error": 4, "type": "addition"}]}

---

{"reactant": "C=P.COC(=O)OCB(O)O", "reactions_kj_mol": [{"product": "COC(=O)OCB(O)OPC", "barrier": 145, "reaction_energy": -138, "error": 3, "type": "addition"}, {"product": "COC(=O)OCPCB(O)O", "barrier": 171, "reaction_energy": -133, "error": 3}, {"product": "COPCC(=O)OCB(O)O", "barrier": 192, "reaction_energy": -127, "error": 3}, {"product": "COC(=O)OCB(O)OCP", "barrier": 214, "reaction_energy": -41, "error": 3, "type": "addition"}, {"product": "C=POC(OC)OCB(O)O", "barrier": 232, "reaction_energy": 12, "error": 3, "type": "addition"}, {"product": "C=POC.O=COCB(O)O", "barrier": 242, "reaction_energy": -11, "error": 4}, {"product": "COC(=O)OC(PC)B(O)O", "barrier": 281, "reaction_energy": -121, "error": 3, "type": "addition"}]}

---

{"reactant": "C=C=C=C(Br)ONCl", "reactions_kj_mol": [{"product": "C=C(C#CBr)[NH+]=O.[Cl-]", "barrier": 124, "reaction_energy": 8, "error": 2, "type": "loss of chloride"}]}

---

{"reactant": "C=CCOC(=O)OC.c1ccoc1", "reactions_kj_mol": [{"product": "COC(=O)OC[C@H]1C[C@H]2C=C[C@@H]1O2", "barrier": 100, "reaction_energy": -61, "error": 2, "type": "[4+2] cycloaddition"}, {"product": "COC(=O)OCCCc1ccoc1", "barrier": 393, "reaction_energy": -115, "error": 3, "type": "addition"}]}

---

{"reactant": "C/C(O)=N\\C#CCN", "reactions_kj_mol": [{"product": "CC(=O)NC#CCN", "barrier": 149, "reaction_energy": -27, "error": 2, "type": "[1,3] hydrogen shift"}, {"product": "C=C(O)N=C=CCN", "barrier": 221, "reaction_energy": 23, "error": 2, "type": "[1,5] hydrogen shift"}, {"product": "C#C/N=C(\\C)O.C=N", "barrier": 343, "reaction_energy": 100, "error": 2}]}